Substituent effects on [R]C=CC with formic acid (addition), calculated (electronic energies, gas phase; relative to separate molecules; lowest routes found)

R = aminomethyl: C/C=C/CN.O=CO → C=CC(CN)C(O)O

| R | barrier (eV) | reaction energy (eV) |
|---|---|---|
| aminomethyl | 1.68 ± 0.03 | -0.06 ± 0.02 |
| trimethylsilyl | 1.69 ± 0.03 | -0.04 ± 0.03 |
| H | 1.74 ± 0.01 | -0.09 ± 0.01 |
| methoxycarbonyl | 1.74 ± 0.02 | 0.12 ± 0.02 |
| 2-oxopropyl | 1.75 ± 0.02 | -0.08 ± 0.02 |
| isopropyl | 1.82 ± 0.02 | -0.03 ± 0.02 |
| methylthio | 1.87 ± 0.02 | 0.02 ± 0.02 |
| 2-hydroxyethyl | 1.88 ± 0.02 | 0.12 ± 0.02 |